Computed reactions and their energies (electronic energies, gas phase; products apart; ±3 kJ/mol)

C/C(CN)=N/C(N)(F)C#N

| product | reaction energy (kJ/mol) | kind |
|---|---|---|
| C/C(CN)=N/C(=N)C#N.F | +34 | loss of hydrogen fluoride |
| C/C(CN)=N/C(=N)F.[C-]#[NH+] | +125 |  |
| C[C@@]1(N[C@](N)(F)C#N)CN1 | +52 |  |
| C=C(CN)NC(N)(F)C#N | +14 | [1,3] hydrogen shift |


C=C1OCSC1(C)Cl

| product | reaction energy (kJ/mol) | kind |
|---|---|---|
| C=C1OCSC1=C.Cl | +68 | loss of hydrogen chloride |
| CC1=C(CCl)OCS1 | -5 | [1,3] shift of a group |
| C=S.CC1(Cl)CC1=O | +211 |  |
| C/C(Cl)=C(/C)OC=S | +20 |  |
| C#CC(C)(Cl)SCO | +123 |  |